Calculated start, saddle point and product (gas phase, no zero-point energy; ±0.7 kcal/mol)

CO/C(S)=C/CS → C=CC(=S)OC.S (loss of hydrogen sulfide)

Reactant (Å):
C -1.62 1.90 1.14
O -1.77 0.74 0.32
C -0.67 -0.05 0.21
S -0.09 -0.76 1.73
C -0.15 -0.32 -0.99
C 0.94 -1.31 -1.21
S 2.55 -0.49 -0.92
H -2.57 2.42 1.09
H -1.39 1.62 2.17
H -0.82 2.53 0.75
H 1.21 -0.72 1.40
H -0.55 0.22 -1.84
H 0.92 -1.69 -2.23
H 0.85 -2.15 -0.52
H 3.32 -1.58 -1.04

Transition state (Å), 22.9 kcal/mol above it:
C -1.79 1.61 1.48
O -1.52 1.04 0.20
C -0.53 0.14 0.11
S 0.42 -0.32 1.45
C -0.26 -0.32 -1.17
C 0.69 -1.32 -1.39
S 2.66 -0.44 -0.91
H -2.63 2.28 1.31
H -2.06 0.85 2.20
H -0.93 2.17 1.84
H 1.82 -0.32 0.36
H -0.70 0.21 -2.01
H 0.87 -1.65 -2.40
H 0.79 -2.09 -0.63
H 3.34 -1.47 -0.40

Product (Å), at -1.5 kcal/mol:
C -1.78 1.55 1.54
O -1.51 0.98 0.26
C -0.65 -0.03 0.19
S 0.13 -0.68 1.48
C -0.50 -0.46 -1.21
C 0.17 -1.56 -1.57
S 3.33 -0.21 -0.88
H -2.50 2.34 1.35
H -2.19 0.79 2.21
H -0.87 1.95 1.97
H 2.37 -0.38 0.04
H -1.00 0.17 -1.93
H 0.24 -1.83 -2.61
H 0.64 -2.19 -0.84
H 4.28 -0.08 0.05

Bond lengths, start to saddle to product (Å; atoms in order): S4–H11 1.34, 1.78, 2.68; C6–S7 1.83, 2.21, 3.50; S7–H11 2.69, 1.53, 1.34


O=C1CC(c2ccccc2)C(=O)N1 → O=C1N=C(O)CC1c1ccccc1 ([1,3] hydrogen shift)

Reactant (Å):
C -0.64 0.82 -1.83
C 0.28 1.96 -2.20
O 0.67 2.26 -3.30
N 0.61 2.61 -1.03
C 0.03 2.09 0.12
O 0.17 2.53 1.22
C -0.79 0.87 -0.30
C -0.31 -0.37 0.42
C 0.97 -0.86 0.19
C 1.42 -2.00 0.85
C 0.58 -2.66 1.75
C -0.70 -2.17 1.98
C -1.14 -1.02 1.32
H -0.21 -0.12 -2.18
H -1.59 0.95 -2.35
H 1.21 3.43 -1.01
H -1.82 1.07 -0.01
H 1.64 -0.36 -0.50
H 2.41 -2.37 0.67
H 0.92 -3.54 2.27
H -1.35 -2.67 2.68
H -2.13 -0.64 1.51

Transition state (Å), 54.0 kcal/mol above it:
C -0.63 0.83 -1.81
C 0.27 1.98 -2.04
O 0.82 2.52 -3.05
N 0.62 2.65 -0.95
C 0.03 2.10 0.19
O 0.12 2.49 1.32
C -0.79 0.86 -0.27
C -0.33 -0.38 0.44
C 0.96 -0.88 0.21
C 1.40 -2.02 0.87
C 0.56 -2.67 1.77
C -0.71 -2.18 2.01
C -1.15 -1.04 1.34
H -0.18 -0.09 -2.17
H -1.57 0.97 -2.34
H 1.21 3.25 -1.99
H -1.83 1.06 0.01
H 1.63 -0.37 -0.47
H 2.40 -2.39 0.70
H 0.91 -3.56 2.29
H -1.37 -2.68 2.71
H -2.15 -0.65 1.53

Product (Å), at 15.9 kcal/mol:
C -0.57 0.92 -1.73
C 0.34 2.10 -1.84
O 0.79 2.45 -3.04
N 0.64 2.74 -0.77
C -0.03 2.09 0.30
O 0.01 2.45 1.44
C -0.81 0.86 -0.22
C -0.34 -0.40 0.46
C 0.94 -0.90 0.23
C 1.38 -2.05 0.88
C 0.54 -2.71 1.76
C -0.74 -2.22 2.01
C -1.17 -1.07 1.36
H -0.08 0.03 -2.12
H -1.47 1.09 -2.31
H 1.35 3.22 -2.92
H -1.86 1.03 0.02
H 1.61 -0.38 -0.45
H 2.37 -2.42 0.69
H 0.88 -3.61 2.27
H -1.39 -2.73 2.70
H -2.16 -0.68 1.55

Bond lengths, start to saddle to product (Å; atoms in order): N4–H16 1.01, 1.34, 2.31; O3–H16 2.62, 1.35, 0.97


CC1=CC2CCCN2CC1 → CCCN1C=CC(C)=CC1

Reactant (Å):
C 3.16 -0.56 0.19
C 1.71 -0.20 0.11
C 1.22 0.75 -0.70
C -0.25 1.03 -0.74
C -1.04 -0.00 -1.62
C -2.27 -0.38 -0.78
C -2.28 0.69 0.32
N -0.88 1.00 0.60
C -0.24 0.13 1.59
C 0.73 -0.90 1.01
H 3.31 -1.62 -0.05
H 3.54 -0.41 1.20
H 3.76 0.04 -0.50
H 1.87 1.30 -1.37
H -0.42 2.02 -1.15
H -1.32 0.45 -2.57
H -0.42 -0.87 -1.84
H -2.14 -1.36 -0.33
H -3.19 -0.39 -1.35
H -2.80 0.40 1.23
H -2.75 1.60 -0.06
H -1.02 -0.37 2.16
H 0.33 0.75 2.29
H 0.19 -1.67 0.45
H 1.25 -1.41 1.82

Transition state (Å), 60.5 kcal/mol above it:
C 3.21 -0.30 -0.01
C 1.81 0.17 0.20
C 1.28 1.28 -0.45
C -0.10 1.49 -0.42
C -1.09 -0.99 -1.35
C -2.25 -0.75 -0.45
C -2.23 0.66 0.21
N -0.90 1.07 0.61
C -0.22 0.17 1.56
C 0.80 -0.66 0.80
H 3.22 -1.28 -0.48
H 3.74 -0.39 0.94
H 3.77 0.39 -0.64
H 1.89 1.88 -1.12
H -0.58 2.14 -1.13
H -1.04 -0.39 -2.25
H -0.84 -2.03 -1.53
H -2.28 -1.51 0.33
H -3.21 -0.81 -0.98
H -2.89 0.69 1.07
H -2.59 1.40 -0.52
H -0.98 -0.45 2.04
H 0.26 0.78 2.33
H 0.15 -0.97 -0.19
H 1.13 -1.55 1.32

Product (Å), at 2.3 kcal/mol:
C 3.70 0.10 0.61
C 2.22 0.32 0.62
C 1.66 1.36 -0.24
C 0.34 1.34 -0.51
C -2.21 -1.32 -1.75
C -2.66 -0.72 -0.43
C -1.94 0.59 -0.11
N -0.51 0.41 0.05
C -0.10 -0.12 1.34
C 1.37 -0.44 1.33
H 4.05 -0.18 -0.38
H 3.98 -0.68 1.31
H 4.22 1.02 0.89
H 2.31 2.06 -0.74
H -0.10 2.01 -1.24
H -2.41 -0.64 -2.58
H -2.73 -2.26 -1.96
H -2.50 -1.43 0.38
H -3.73 -0.52 -0.45
H -2.36 1.03 0.80
H -2.10 1.29 -0.93
H -0.69 -1.01 1.55
H -0.33 0.61 2.13
H -1.14 -1.52 -1.74
H 1.73 -1.25 1.95

Bond lengths, start to saddle to product (Å; atoms in order): C4–C5 1.57, 2.83, 3.89; C10–H24 1.09, 1.22, 4.10; C5–H24 2.92, 1.70, 1.09